Loss of isocyanic acid: 5 computed examples (gas phase, no zero-point energy; products apart; closed-shell steps only; machine-learned potential, ±0.02 eV)

barrier, reaction energy in eV
CCC#CCOC=N | C=C=CCC.N=C=O | 2.31 | -0.40
C/C=C(/O)OC(N)=O | CC=C(O)O.N=C=O | 2.36 | 0.86
CCC(C)C(N)=O | CCCC.N=C=O | 3.72 | 0.75
COC(S)N=C=O | COC=S.N=C=O | 2.10 | 0.09
N#COC(=O)CC=C=O | N=C=O.O=C=CC=C=O | 1.65 | 0.32